Lowest calculated barriers found (gas phase, electronic energies; products apart; ±3 kJ/mol)

Reactant: CC(=O)N(C=O)C(C)O
Product: C/C(O)=N\C=O.CC=O
Barrier: 129 kJ/mol
Reaction energy: 116 kJ/mol

Reactant: CC(=O)N(C=O)C(C)O
Product: CC(=O)/N=C/O.CC=O
Barrier: 131 kJ/mol
Reaction energy: 112 kJ/mol

Reactant: CC(=O)N(C=O)C(C)O
Product: C=C(O)N(C=O)C(C)O
Barrier: 215 kJ/mol
Reaction energy: 85 kJ/mol